Easiest reactions found, calculated (gas phase, electronic energies; reactants and products apart; closed-shell steps only; from a machine-learned potential)

**C#CC(=C)CO/C=C/c1ccc(C)cc1**

| product | barrier (kcal/mol) | reaction energy (kcal/mol) | kind |
|---|---|---|---|
| C#CC(=C)CC(C=O)c1ccc(C)cc1 | 33.4 ± 0.7 | -16.1 ± 0.6 | [3,3] sigmatropic shift |


**Cc1nc(=O)os1.N=C=CC1C=C1**

| product | barrier (kcal/mol) | reaction energy (kcal/mol) | kind |
|---|---|---|---|
| CC1=N[C@@](O)([C@@H](C#N)C2C=C2)OS1 | 19.5 ± 1.0 | -26.8 ± 0.9 | addition |
| C[C@@H]1SOC(=O)N1[C@H]1C=C1C=C=N | 34.5 ± 0.9 | -19.7 ± 0.9 | addition |
| C=C1SOC(=O)N1C(C=N)C1C=C1 | 46.5 ± 0.9 | -16.3 ± 0.9 | addition |


**NOC(Cl)CF**

| product | barrier (kcal/mol) | reaction energy (kcal/mol) | kind |
|---|---|---|---|
| Cl.NO/C=C\F | 46.8 ± 0.4 | 23.7 ± 0.4 | loss of hydrogen chloride |
| Cl.NO/C=C/F | 52.8 ± 0.4 | 24.3 ± 0.4 | loss of hydrogen chloride |
| NOC(F)CCl | 53.4 ± 0.4 | -5.6 ± 0.4 |  |
| NC(CF)OCl | 56.2 ± 0.4 | 0.8 ± 0.4 |  |
| N.O=C(Cl)CF | 71.5 ± 0.4 | -35.8 ± 0.4 | loss of ammonia |
| C=C(Cl)ON.F | 72.9 ± 0.4 | 14.1 ± 0.4 | loss of hydrogen fluoride |


**C=C(CO/C=C\S)C1CCC1**

| product | barrier (kcal/mol) | reaction energy (kcal/mol) | kind |
|---|---|---|---|
| C=C(CC(S)C=O)C1CCC1 | 32.8 ± 0.8 | -15.9 ± 0.8 | [3,3] sigmatropic shift |
| C=C(CS/C=C\O)C1CCC1 | 46.3 ± 2.2 | -10.3 ± 0.8 |  |


**C=C1OCOC1(C)O**

| product | barrier (kcal/mol) | reaction energy (kcal/mol) | kind |
|---|---|---|---|
| C=C(OCO)C(C)=O | 45.5 ± 0.3 | 2.7 ± 0.3 |  |
| C=C(O)C(=C)OCO | 69.1 ± 0.3 | 14.5 ± 0.3 |  |
| CC1=C(CO)OCO1 | 70.4 ± 0.3 | 10.1 ± 0.3 | [1,3] shift of a group |


**C[C@@H]1[N+]#C[BH2-]OC2=NS[C@]21Br**

| product | barrier (kcal/mol) | reaction energy (kcal/mol) | kind |
|---|---|---|---|
| C[C@H]1S[C@]1(Br)C(=N)OBC#N | 59.2 ± 0.8 | -51.1 ± 0.8 |  |
| C[C@@H]1N=C=[BH-]O[C@H]2N=[S+][C@@]12Br | 65.9 ± 2.2 | 28.2 ± 2.1 | hydrogen shift |